Computed reactions, easiest found (gas phase, electronic energies)

Start: C1=CCNC=NC1
* C=CC1CN1C=N, ΔE = +21.9 ± 0.5 kcal/mol   activation energy 41.5 ± 0.6 kcal/mol  ([3,3] sigmatropic shift)
* C1=NCCC2CN12, ΔE = +7.4 ± 0.5 kcal/mol   activation energy 68.0 ± 0.5 kcal/mol
* C1=CC2CN2CN1, ΔE = +12.3 ± 0.5 kcal/mol   activation energy 68.7 ± 0.5 kcal/mol
* C=CC/N=C\N=C, ΔE = +17.8 ± 0.5 kcal/mol   activation energy 75.9 ± 2.1 kcal/mol
* [C-]#[N+]C/C=C\CN, ΔE = +17.7 ± 0.5 kcal/mol   activation energy 81.6 ± 0.5 kcal/mol